Calculated reactions and barriers (gas phase, electronic energies; products apart; closed-shell steps only)

reactant: CC(=O)C(C(F)=[CH2:1])=[C:2]=S
product: CC(=O)C1=C(F)[CH2:1][C:2]1=S
bonds: formed C1–C2
barrier: 29.9 ± 0.6 kcal/mol
reaction energy: 3.9 ± 0.6 kcal/mol

reactant: CC(C([C:2](F)=[CH2:1])=[C:3]=S)=[O:4]
product: CC1=C2[C:2](F)([CH2:1][O:4]1)[C:3]2=S
bonds: formed C1–O4, C2–C3
barrier: 60.4 ± 0.6 kcal/mol
reaction energy: 47.8 ± 0.6 kcal/mol

reactant: C=C(F)C(C([CH3:2])=[O:3])=[C:1]=S
product: C=C(F)/C(=C1/[CH2:2][O:3]1)[CH:1]=S
bonds: broken C2–H4; formed C1–H4, C2–O3
barrier: 61.6 ± 0.7 kcal/mol
reaction energy: 34.7 ± 0.6 kcal/mol

reactant: C=C(F)C(=C=S)C([CH3:1])=[O:2]
product: C=C(F)C(=C=S)C(=[CH2:1])[OH:2]
bonds: broken C1–H3; formed O2–H3
barrier: 68.1 ± 0.6 kcal/mol
reaction energy: 16.0 ± 0.6 kcal/mol

reactant: CC(=O)C(=C=S)[C:2](=[CH2:1])[F:3]
product: CC(=O)C(=C=S)[C:2]#[CH:1].[FH:3]
bonds: broken C1–H4, C2–F3; formed F3–H4
barrier: 76.4 ± 0.6 kcal/mol
reaction energy: 27.9 ± 0.6 kcal/mol

---

reactant: CC1CSC([OH:1])=[C:2]1O[CH:3]=[O:4]
product: C[C@H]1CSC(=[O:1])[C@:2]12O[C@H:3]2[OH:4]
bonds: broken O1–H5; formed C2–C3, O4–H5
barrier: 22.1 ± 0.7 kcal/mol
reaction energy: -0.6 ± 0.7 kcal/mol

reactant: CC1CS[C:1](O)=C1[O:2][CH:3]=O
product: C[C@H]1CS[C@@:1](O)([CH:3]=O)C1=[O:2]
bonds: broken O2–C3; formed C1–C3
barrier: 46.1 ± 0.8 kcal/mol
reaction energy: -5.5 ± 0.7 kcal/mol

reactant: CC1CSC(O)=C1[O:1][CH:2]=O
product: CC1CSC(O)=C1[OH:1].[O+]#[C-:2]
bonds: broken O1–C2, C2–H3; formed O1–H3
barrier: 53.8 ± 2.1 kcal/mol
reaction energy: 6.2 ± 0.7 kcal/mol

reactant: CC1C[S:1][C:2]([OH:3])=C1OC=O
product: CC(C[SH:1])C(OC=O)=[C:2]=[O:3]
bonds: broken S1–C2, O3–H4; formed S1–H4
barrier: 59.7 ± 0.7 kcal/mol
reaction energy: 17.9 ± 0.7 kcal/mol

reactant: C[CH:1]1[CH2:2][S:3]C(O)=[C:4]1OC=O
product: C[C:1](=[CH2:2])[CH:4](OC=O)C(O)=[S:3]
bonds: broken C1–H5, C2–S3; formed C4–H5
barrier: 68.3 ± 0.7 kcal/mol
reaction energy: 0.5 ± 0.7 kcal/mol

reactant: O=COC1=C(O)[S:4][CH2:3][CH:2]1[CH3:1]
product: O=CO/C(C(O)=[S:4])=[CH:2]/[CH2:3][CH3:1]
bonds: broken C1–C2, C3–S4; formed C1–C3
barrier: 70.2 ± 0.7 kcal/mol
reaction energy: 2.5 ± 0.7 kcal/mol

---

reactant: C=CC(=C)[CH:1](/C(C)=C\[SH:3])[OH:2]
product: C=CC(=C)/[CH:1]=C(\C)C=[S:3].[OH2:2]
bonds: broken C1–O2, S3–H4; formed O2–H4
barrier: 31.1 ± 0.7 kcal/mol
reaction energy: 5.8 ± 0.7 kcal/mol

reactant: C/C(=C/S)C(O)C(C=[CH2:1])=[CH2:2]
product: C/C(=C/S)C(O)C1=C[CH2:1][CH2:2]1
bonds: formed C1–C2
barrier: 45.2 ± 0.7 kcal/mol
reaction energy: 9.2 ± 0.7 kcal/mol

reactant: C=C(C(O)/C([CH3:3])=[CH:4]\S)[CH:2]=[CH2:1]
product: C=C1[C@H](O)C(=[CH2:3])[C@H:4](S)[C@H:2]1[CH3:1]
bonds: broken C3–H5; formed C1–H5, C2–C4
barrier: 54.0 ± 0.7 kcal/mol
reaction energy: -13.8 ± 0.7 kcal/mol

---

reactant: NOC1(SO)N[NH:1][CH2:2][O:3]C1=O
product: NOC(N[N:1]=[CH2:2])(SO)C(=O)[OH:3]
bonds: broken N1–H4, C2–O3; formed O3–H4
barrier: 37.0 ± 0.8 kcal/mol
reaction energy: -0.6 ± 0.8 kcal/mol

reactant: NOC1(S[OH:1])NNCO[C:2]1=[O:3]
product: NO[C@]12NNCO[C@@:2]1([OH:3])[O:1]S2
bonds: broken O1–H4; formed O1–C2, O3–H4
barrier: 40.1 ± 0.8 kcal/mol
reaction energy: 11.4 ± 0.8 kcal/mol

---

reactant: C[C:3](N)(C1=[CH:4]SC1)[CH2:2][CH3:1]
product: C[C:3](N)=C1CS[CH2:4]1.[CH2:1]=[CH2:2]
bonds: broken C1–H5, C2–C3; formed C4–H5
barrier: 61.0 ± 0.7 kcal/mol
reaction energy: 22.9 ± 0.6 kcal/mol

reactant: CC[C:1](C1=CSC1)([CH3:2])[NH2:3]
product: CC[C:1](C1=CSC1)=[CH2:2].[NH3:3]
bonds: broken C1–N3, C2–H4; formed N3–H4
barrier: 72.8 ± 0.6 kcal/mol
reaction energy: 12.7 ± 0.6 kcal/mol

reactant: CC[C:1](N)(C1=C[S:3][CH2:4]1)[CH3:2]
product: CC/[C:1](N)=C(/C=[S:3])[CH2:4][CH3:2]
bonds: broken C1–C2, S3–C4; formed C2–C4
barrier: 81.7 ± 0.6 kcal/mol
reaction energy: -16.8 ± 0.6 kcal/mol

reactant: CC[C:1](C)([NH2:2])[C:3]1=CSC1
product: C1=[CH:3]CS1.CC[C:1](C)=[NH:2]
bonds: broken C1–C3, N2–H4; formed C3–H4
barrier: 87.3 ± 0.6 kcal/mol
reaction energy: 19.7 ± 0.6 kcal/mol

reactant: C[CH2:1][C:2](C)(C1=CSC1)[NH2:3]
product: C[C:2](C1=CSC1)=[NH:3].C[CH3:1]
bonds: broken C1–C2, N3–H4; formed C1–H4
barrier: 99.2 ± 0.6 kcal/mol
reaction energy: 13.1 ± 0.6 kcal/mol

reactant: C[CH2:1][C:2](N)(C1=CSC1)[CH3:3]
product: C[CH3:1].N[C:2](C1=CSC1)=[CH2:3]
bonds: broken C1–C2, C3–H4; formed C1–H4
barrier: 104.3 ± 2.1 kcal/mol
reaction energy: 16.9 ± 0.6 kcal/mol

---

reactant: COC1=C(C)[O:1][CH:2](C)[CH2:3][NH:4]1
product: COC(C(C)=[O:1])=[NH:4].C[CH:2]=[CH2:3]
bonds: broken O1–C2, C3–N4
barrier: 53.9 ± 0.7 kcal/mol
reaction energy: 6.0 ± 0.7 kcal/mol

reactant: CO[C:1]1=C(C)[O:2][CH:3]([CH3:4])CN1
product: CO[CH:1](NC[CH:3]=[CH2:4])C(C)=[O:2]
bonds: broken O2–C3, C4–H5; formed C1–H5
barrier: 54.9 ± 0.7 kcal/mol
reaction energy: 6.2 ± 0.7 kcal/mol

reactant: CC1=C([O:1]C)[NH:2]CC(C)O1
product: CC1=C([OH+:1]C)[N-:2]CC(C)O1
bonds: broken N2–H3; formed O1–H3
barrier: 67.5 ± 0.7 kcal/mol
reaction energy: 65.3 ± 0.7 kcal/mol

reactant: COC1=C(C)[O:1][CH:2]([CH3:3])CN1
product: CO/C(NC[CH:2]=[CH2:3])=C(\C)[OH:1]
bonds: broken O1–C2, C3–H4; formed O1–H4
barrier: 70.3 ± 0.7 kcal/mol
reaction energy: 15.9 ± 0.7 kcal/mol

reactant: CO[C:1]1=C(C)[O:2][CH:3](C)[CH2:4]N1
product: CO[CH:1](N/[CH:4]=[CH:3]\C)C(C)=[O:2]
bonds: broken O2–C3, C4–H5; formed C1–H5
barrier: 75.6 ± 0.7 kcal/mol
reaction energy: 0.3 ± 0.7 kcal/mol

reactant: COC1=C(C)O[CH:1](C)[CH2:2][NH:3]1
product: CO/C(=C(\C)O[CH2:1]C)[N:3]=[CH2:2]
bonds: broken C1–C2, N3–H4; formed C1–H4
barrier: 105.8 ± 0.7 kcal/mol
reaction energy: 21.0 ± 0.7 kcal/mol